Easiest reactions found, calculated (gas phase, electronic energies; products apart; closed-shell steps only; from a machine-learned potential)

N#CNC(S)C(=O)O

| product | barrier (kJ/mol) | reaction energy (kJ/mol) | kind |
|---|---|---|---|
| N#CNC1SC1(O)O | 150 ± 2 | +86 ± 2 |  |
| N=C=N.O=C(O)C=S | 165 ± 2 | +79 ± 2 |  |
| N#CN.O=C(O)C=S | 178 ± 2 | +65 ± 2 |  |
| N=C1NC(S)C(=O)O1 | 191 ± 2 | -50 ± 2 |  |
| N#C/N=C\C(=O)O.S | 236 ± 2 | +92 ± 2 | loss of hydrogen sulfide |
| N#C/N=C/C(=O)O.S | 242 ± 2 | +77 ± 2 | loss of hydrogen sulfide |
| N#CNC(S)=C(O)O | 290 ± 2 | +69 ± 2 | [1,3] hydrogen shift |
| N#CNC=S.O=CO | 342 ± 2 | +51 ± 2 | loss of formic acid |

C=CC(Nc1ccc(OC)cc1)C(=O)O

| product | barrier (kJ/mol) | reaction energy (kJ/mol) | kind |
|---|---|---|---|
| COC1=C[C@H]2CC[C@@H](C(=O)O)N=C2C=C1 | 301 ± 4 | +3 ± 5 |  |

CONC(C(=O)O)C1CC1

| product | barrier (kJ/mol) | reaction energy (kJ/mol) | kind |
|---|---|---|---|
| CO.N=C(C(=O)O)C1CC1 | 226 ± 3 | -94 ± 3 | loss of methanol |
| COC(=O)O.N=CC1CC1 | 267 ± 3 | -116 ± 3 |  |
| CONC(=C=O)C1CC1.O | 347 ± 3 | +181 ± 3 | loss of water |
| COCC[C@H]1N[C@@H]1C(=O)O | 394 ± 9 | -126 ± 3 |  |

COC(NOc1ccccc1)C(=O)O

| product | barrier (kJ/mol) | reaction energy (kJ/mol) | kind |
|---|---|---|---|
| C.O=C(O)C(=O)NOc1ccccc1 | 370 ± 9 | -38 ± 4 | loss of methane |

C=CCNC(C(=O)O)C(F)F

| product | barrier (kJ/mol) | reaction energy (kJ/mol) | kind |
|---|---|---|---|
| [O-]C1(O)CC2C[NH+]2C1C(F)F | 230 ± 3 | +178 ± 3 |  |
| C=CCN/C=C\F.F.O=C=O | 252 ± 3 | +42 ± 3 |  |
| C=CC[NH2+]C(C(=O)O)[C-](F)F | 266 ± 3 | +260 ± 3 | [1,3] hydrogen shift |
| C=CCN/C(=C\F)C(=O)O.F | 277 ± 3 | +55 ± 3 | loss of hydrogen fluoride |
| C=CC/N=C/C(F)F.O.[C-]#[O+] | 313 ± 3 | +126 ± 3 |  |
| C=CCNCC(F)F.O=C=O | 317 ± 3 | -36 ± 3 | loss of carbon dioxide |

CS(=O)C(NC(F)(F)F)C(=O)O

| product | barrier (kJ/mol) | reaction energy (kJ/mol) | kind |
|---|---|---|---|
| C[S+](O)/C(NC(F)(F)F)=C(\[O-])O | 193 ± 4 | +55 ± 4 | [1,3] hydrogen shift |
| C=S=O.OC(O)=CNC(F)(F)F | 207 ± 4 | +162 ± 4 |  |
| [CH2-][S+](O)C(NC(F)(F)F)C(=O)O | 240 ± 4 | +123 ± 4 | [1,3] hydrogen shift |
| CS(=O)C(N=C(F)F)C(=O)O.F | 266 ± 4 | +106 ± 4 | loss of hydrogen fluoride |

CN(C)C(NCC(=O)O)C(=O)O

| product | barrier (kJ/mol) | reaction energy (kJ/mol) | kind |
|---|---|---|---|
| CN(C)C1NC=C(O)OC1(O)O | 245 ± 4 | +123 ± 4 |  |
| C=C(O)O.CN(C)C(=N)C(=O)O | 289 ± 4 | +124 ± 4 |  |

CC(C)(C)C(N)C(=O)O

| product | barrier (kJ/mol) | reaction energy (kJ/mol) | kind |
|---|---|---|---|
| CC(C)(C)C1NC1(O)O | 282 ± 3 | +147 ± 3 |  |
| CC(C)(C)CN.O=C=O | 322 ± 3 | -17 ± 3 | loss of carbon dioxide |
| CC(C)(C)C(N)=C(O)O | 334 ± 3 | +98 ± 3 | [1,3] hydrogen shift |
| CC(C)(C)C(N)=C=O.O | 347 ± 3 | +170 ± 3 | loss of water |
| CC(C)C.N=CC(=O)O | 447 ± 3 | +94 ± 3 |  |